Calculated reaction energies (electronic energies, gas phase; relative to separate molecules; products apart, ions in contact; closed-shell steps only)

{
  "reactant": "N#CC(N)(CCC(=O)O)Cc1ccccc1",
  "reactions_kj_mol": [
    {
      "product": "CCC(=O)O.N#CC(=N)Cc1ccccc1",
      "reaction_energy": 86,
      "error": 5
    }
  ]
}


{
  "reactant": "N#C[SiH]1C=NC1=O",
  "reactions_kj_mol": [
    {
      "product": "C#N.N#C[SiH]=C=O",
      "reaction_energy": 65,
      "error": 2,
      "type": "retro-[2+2] cycloaddition"
    }
  ]
}


{
  "reactant": "C=NN(C)SC.CC1CSN1O",
  "reactions_kj_mol": [
    {
      "product": "C=NNC.CC1C=[S+]N1O.C[S-]",
      "reaction_energy": 236,
      "error": 9
    }
  ]
}


{
  "reactant": "CN1CNC(=N)C1",
  "reactions_kj_mol": [
    {
      "product": "CN1CN=C(N)C1",
      "reaction_energy": -16,
      "error": 2,
      "type": "[1,3] hydrogen shift"
    },
    {
      "product": "C[NH+]1CN=C([NH-])C1",
      "reaction_energy": 134,
      "error": 2,
      "type": "hydrogen shift"
    },
    {
      "product": "CN(CN)CC#N",
      "reaction_energy": 19,
      "error": 2
    },
    {
      "product": "CN1C=C(N)NC1",
      "reaction_energy": 45,
      "error": 2,
      "type": "[1,3] hydrogen shift"
    },
    {
      "product": "CN(C)CNC#N",
      "reaction_energy": 43,
      "error": 2
    }
  ]
}


{
  "reactant": "C[C@@H](N)[C@@H](N)F.NC(=S)/N=C/P",
  "reactions_kj_mol": [
    {
      "product": "C[C@@H](N)[C@@H](N)F.N=C([S-])/[NH+]=C/P",
      "reaction_energy": 91,
      "error": 4,
      "type": "hydrogen shift, carried by another molecule"
    }
  ]
}


{
  "reactant": "N#CC(N)Cc1ccccc1",
  "reactions_kj_mol": [
    {
      "product": "N=CCc1ccccc1.[C-]#[NH+]",
      "reaction_energy": 168,
      "error": 3
    },
    {
      "product": "C=C1C=CC=CC1N=C=CN",
      "reaction_energy": 278,
      "error": 3,
      "type": "[3,3] sigmatropic shift"
    }
  ]
}